Lowest calculated barriers found (gas phase, electronic energies; products apart; closed-shell steps only; machine-learned potential)

Reactions of CC1CCN=NS1

| product | barrier (kcal/mol) | reaction energy (kcal/mol) |
|---|---|---|
| CC1CCS1.N#N | 28 ± 2 | -41 ± 1 |
| CC(S)CC=[N+]=[N-] | 39 ± 1 | 8 ± 1 |
| C=CCCNN=S | 68 ± 1 | 20 ± 1 |
| C=CCC.N#[N+][S-] | 85 ± 1 | 1 ± 1 |

* * *

Reactions of CCCOCC(C)(N)CC

| product | barrier (kcal/mol) | reaction energy (kcal/mol) |
|---|---|---|
| C.CCCOCC(=N)CC | 88 ± 2 | 14 ± 1 |
| CC.CCCOCC(C)=N | 100 ± 1 | 17 ± 1 |

* * *

Reactions of CC(=S)[C@H](CO)[C@@H](C)F

| product | barrier (kcal/mol) | reaction energy (kcal/mol) |
|---|---|---|
| C/C(S)=C\C(C)F.C=O | 41 ± 1 | 26 ± 1 |
| C[C@@H](F)[C@@H](C=O)[C@H](C)S | 56 ± 1 | -2 ± 1 |
| C/C(S)=C(\CO)C(C)F | 62 ± 1 | 4 ± 1 |
| C=C(S)[C@H](CO)[C@@H](C)F | 63 ± 1 | 6 ± 1 |
| C=CC(CO)C(C)=S.F | 64 ± 1 | 20 ± 1 |
| C=O.CC(=S)CC(C)F | 94 ± 1 | 21 ± 1 |

* * *

Reactions of C=CC(P)C#N

| product | barrier (kcal/mol) | reaction energy (kcal/mol) |
|---|---|---|
| N#C/C=C/CP | 48 ± 1 | -4 ± 1 |
| C=CC1PC1=N | 78 ± 1 | 24 ± 1 |
| C#C.N=C=CP | 82 ± 1 | 61 ± 1 |
| N=C1C=CC1P | 105 ± 1 | 22 ± 1 |

* * *

Reactions of CC1/C(=C/O)C#CC(=O)N1C

| product | barrier (kcal/mol) | reaction energy (kcal/mol) |
|---|---|---|
| C/C=C(\C#C/C(O)=N/C)C=O | 58 ± 1 | -20 ± 1 |
| C/N=C(C)/C(C#CC=O)=C/O | 90 ± 1 | -13 ± 1 |

* * *

Reactions of CBCC=C=CC

| product | barrier (kcal/mol) | reaction energy (kcal/mol) |
|---|---|---|
| C/C=C/C1CB1C | 17 ± 1 | -3 ± 1 |

* * *

Reactions of C=C1SC1(C)Br

| product | barrier (kcal/mol) | reaction energy (kcal/mol) |
|---|---|---|
| CC1(Br)CC1=S | 34 ± 1 | 10 ± 1 |
| C=C(Br)C(C)=S | 44 ± 1 | -8 ± 1 |
| C=C1[C-](C)[S+]1Br | 48 ± 2 | 30 ± 1 |
| CC1=C(CBr)S1 | 52 ± 2 | 18 ± 1 |
| Br.C=C1SC1=C | 52 ± 1 | 26 ± 1 |

* * *

Reactions of CCC1OCC=C(N)O1

| product | barrier (kcal/mol) | reaction energy (kcal/mol) |
|---|---|---|
| C=CC(N)=O.CCC=O | 27 ± 1 | 1 ± 1 |
| CCC1OCCC(=N)O1 | 60 ± 1 | -5 ± 1 |
| CCC(O)OCC=C=N | 66 ± 1 | 23 ± 1 |
| C/C=C/O/C(N)=C\CO | 83 ± 1 | 23 ± 1 |